Easiest reactions found, calculated (electronic energies, gas phase; reactants and products apart; from a machine-learned potential)

# C=CO.C=NCc1ccc(F)cc1

| product | barrier (eV) | reaction energy (eV) | kind |
|---|---|---|---|
| O=CCCNCc1ccc(F)cc1 | 0.59 ± 0.04 | -1.22 ± 0.04 | addition |

# C/N=C/C(F)F.C=P

| product | barrier (eV) | reaction energy (eV) | kind |
|---|---|---|---|
| C=NC(PC)C(F)F | 0.72 ± 0.03 | -1.20 ± 0.02 | addition |
| C=NC(CP)C(F)F | 0.86 ± 0.02 | -1.12 ± 0.02 | addition |
| CPN(C)C=C(F)F | 1.28 ± 0.02 | -0.89 ± 0.02 | addition |
| C=PN(C)CC(F)F | 1.31 ± 0.02 | -1.41 ± 0.02 | addition |
| CN(/C=C/F)PCF | 2.72 ± 0.09 | -0.56 ± 0.02 |  |

# C#[N+][O-].C/N=C/CO

| product | barrier (eV) | reaction energy (eV) | kind |
|---|---|---|---|
| CN1C=NOC1CO | 0.62 ± 0.02 | -1.75 ± 0.02 | [3+2] cycloaddition |
| C[N+](/C=N\[O-])=C/CO | 1.09 ± 0.02 | 0.19 ± 0.02 | addition |
| C/N=C/CO/C=N\O | 1.29 ± 0.02 | -1.03 ± 0.02 | addition |

# C=NCCO.S

| product | barrier (eV) | reaction energy (eV) | kind |
|---|---|---|---|
| OCCNCS | 1.07 ± 0.02 | -0.72 ± 0.02 | addition |

# C/C=C/NCC.O=C[C@@H]1N[C@H]1Cl

| product | barrier (eV) | reaction energy (eV) | kind |
|---|---|---|---|
| CC/N=C/[C@H](C)[C@@H](O)[C@@H]1N[C@H]1Cl | 0.64 ± 0.04 | -1.01 ± 0.04 | addition |
| CCNC(Cl)CC.O=CC1C=N1 | 1.26 ± 0.04 | 0.19 ± 0.04 |  |

# C=NCC(F)(F)F.C=[N+](C)[O-]

| product | barrier (eV) | reaction energy (eV) | kind |
|---|---|---|---|
| CN1CN(CC(F)(F)F)CO1 | 0.52 ± 0.03 | -0.98 ± 0.03 | [3+2] cycloaddition |
| CN(C)OC/N=C/C(F)(F)F | 1.78 ± 0.09 | -0.60 ± 0.03 | addition |

# C/N=C/B(O)O.S

| product | barrier (eV) | reaction energy (eV) | kind |
|---|---|---|---|
| C/[NH+]=C/[B-](O)(O)S | 0.55 ± 0.02 | -0.03 ± 0.02 | addition |
| C=NC.OB(O)S | 2.13 ± 0.02 | -0.18 ± 0.02 |  |
| CN(S)CB(O)O | 2.51 ± 0.09 | -0.14 ± 0.02 | addition |

# C/N=C/N(C)C.C=P

| product | barrier (eV) | reaction energy (eV) | kind |
|---|---|---|---|
| C=NC(PC)N(C)C | 1.05 ± 0.03 | -0.65 ± 0.02 | addition |
| CN(C)C1CPN1C | 1.16 ± 0.02 | -0.97 ± 0.02 | [2+2] cycloaddition |
| C=NC(CP)N(C)C | 1.17 ± 0.02 | -0.59 ± 0.02 | addition |

# C=C(C)/C=N/C.C=CC=C

| product | barrier (eV) | reaction energy (eV) | kind |
|---|---|---|---|
| C/N=C/C1(C)CC=CCC1 | 1.00 ± 0.03 | -1.68 ± 0.03 | [4+2] cycloaddition |
| C=CC(C)CC(=C)/C=N/C | 1.68 ± 0.03 | -0.82 ± 0.03 | addition |

# C/C([SiH3])=C\C(=O)C(F)Cl

| product | barrier (eV) | reaction energy (eV) | kind |
|---|---|---|---|
| C=C([SiH3])/C=C(\O)C(F)Cl | 1.40 ± 0.03 | 0.23 ± 0.03 | [1,5] hydrogen shift |
| C[C@@]1([SiH3])C=C([C@H](F)Cl)O1 | 2.39 ± 0.03 | 1.08 ± 0.03 | ring closure (ring of 4) |
| CC(=[SiH2])/C=C(\O)C(F)Cl | 2.74 ± 0.03 | 0.96 ± 0.03 | [1,5] hydrogen shift |
| C/C([SiH3])=C\C(O)=C(/F)Cl | 3.01 ± 0.03 | 0.46 ± 0.03 | [1,3] hydrogen shift |
| C=C([SiH3])C=C=O.FCCl | 3.27 ± 0.03 | 1.10 ± 0.03 |  |
| C=C([SiH3])[C@@H]1O[C@H]1[C@H](F)Cl | 3.29 ± 0.03 | 1.03 ± 0.03 |  |

# ClC1C=COC=C1

| product | barrier (eV) | reaction energy (eV) | kind |
|---|---|---|---|
| ClC1C=CC=CO1 | 1.18 ± 0.02 | 0.00 ± 0.02 | [1,3] shift of a group |
| ClC1=C[C@@H]2O[C@@H]2C1 | 3.67 ± 0.02 | 0.62 ± 0.02 |  |

# FC(F)(F)c1ccc(/C=N/CS)cc1

| product | barrier (eV) | reaction energy (eV) | kind |
|---|---|---|---|
| FC(F)(F)c1ccc(/C=[NH+]/C[S-])cc1 | 1.45 ± 0.04 | 1.05 ± 0.04 | [1,3] hydrogen shift |
| FC(F)(F)c1ccc(CN2CS2)cc1 | 2.91 ± 0.10 | 0.84 ± 0.04 |  |